Substitution at carbon, calculated barrier and reaction energy (electronic energies, gas phase; relative to the pair in contact; products in contact; closed-shell steps only; ±0.7 kcal/mol)

barrier, reaction energy in kcal/mol
COC(=O)OC.[F-] → CF.COC(=O)[O-]: 9, -20
COC(=O)OCN(C)C.[OH-] → CN(C)COC(=O)[O-].CO: 14, -42
C=[O+]C.COC(=O)OCCO → C=O.COC(=O)[O+](C)CCO: 17, 4
COC(=O)OC.[Cl-] → CCl.COC(=O)[O-]: 19, 4
C=[O+]C.COC(=O)COC(=O)OC → C=O.COC(=O)COC(=O)[O+](C)C: 54, 14
C=[O+]C.COC(=O)OC[SiH3] → C=O.COC(=O)[O+](C)C[SiH3]: 55, 6
COC(=O)OCOC(F)(F)F.[Cl-] → CCl.O=C([O-])OCOC(F)(F)F: 60, -1
COC(=O)OCC(=O)O.[Br-] → COC(=O)[O-].O=C(O)CBr: 61, 9
CC#CCOC(=O)OC.[Cl-] → COC(=O)OCCl.[C-]#CC: 64, 55
COC(=O)COC(=O)OC.[Br-] → COC(=O)OCBr.CO[C-]=O: 72, 67